Calculated start, saddle point and product (electronic energies, gas phase; ±1.4 kcal/mol)

CC(=O)CS[C@H]1O[C@H]1O → CC(=O)C/[S+]=C/C([O-])O (ring opening)

Start (Å)
C -1.63 -2.27 1.09
C -1.05 -1.01 1.68
O -1.43 -0.54 2.72
C 0.07 -0.33 0.90
S -0.59 0.37 -0.64
C 0.97 0.66 -1.45
O 0.88 1.52 -2.58
C 1.54 2.01 -1.41
O 0.97 3.02 -0.72
H -2.45 -2.61 1.70
H -1.96 -2.09 0.07
H -0.85 -3.03 1.05
H 0.51 0.45 1.52
H 0.83 -1.08 0.63
H 1.58 -0.23 -1.58
H 2.61 2.16 -1.53
H 0.08 2.75 -0.47

Saddle point (Å), 44.6 kcal/mol above the start
C -1.68 -2.41 0.86
C -0.99 -1.33 1.64
O -1.39 -0.93 2.71
C 0.28 -0.75 1.03
S -0.18 0.22 -0.45
C 1.25 1.02 -0.72
O 0.13 1.80 -2.47
C 1.15 2.14 -1.71
O 1.00 3.36 -0.98
H -2.61 -2.68 1.36
H -1.88 -2.09 -0.16
H -1.03 -3.29 0.80
H 0.75 -0.11 1.77
H 0.95 -1.55 0.71
H 2.17 0.62 -0.29
H 2.13 2.24 -2.22
H 0.04 3.46 -0.91

Product (Å), 41.8 kcal/mol from the start
C -1.69 -2.42 0.71
C -0.95 -1.41 1.54
O -1.35 -1.00 2.60
C 0.37 -0.90 0.97
S 0.02 0.13 -0.52
C 1.26 1.17 -0.45
O -0.13 1.81 -2.11
C 1.03 2.15 -1.58
O 1.09 3.46 -1.02
H -2.64 -2.66 1.19
H -1.86 -2.04 -0.29
H -1.09 -3.33 0.62
H 0.88 -0.33 1.73
H 0.98 -1.74 0.64
H 2.09 1.08 0.25
H 1.90 2.06 -2.26
H 0.16 3.73 -1.03

Changing bonds at start, saddle and product (Å; atoms numbered as listed): C6–O7 1.43, 2.22, 2.26


C=C(C[C@](C)(Br)[C@@H](C)O)N=S → CC(=[OH+])C(C)(Br)C/C(C)=N\[S-] ([1,5] hydrogen shift)

Start (Å)
C -1.35 -0.11 2.66
C -0.22 -0.47 2.02
C 0.61 0.47 1.19
C 0.09 0.74 -0.23
C 1.12 1.56 -0.99
Br -1.55 1.84 -0.10
C -0.30 -0.56 -0.95
C -0.80 -0.38 -2.38
O 0.89 -1.35 -0.95
N 0.14 -1.82 2.23
S 1.61 -2.32 1.96
H -1.70 0.91 2.65
H -1.90 -0.86 3.21
H 0.70 1.43 1.70
H 1.61 0.05 1.09
H 2.00 0.94 -1.17
H 0.73 1.90 -1.95
H 1.41 2.43 -0.41
H -1.08 -1.04 -0.35
H -1.06 -1.36 -2.78
H -0.03 0.05 -3.01
H -1.69 0.24 -2.41
H 0.69 -2.18 -1.38

Saddle point (Å), 39.5 kcal/mol above the start
C -1.30 -0.69 1.64
C 0.12 -0.59 1.85
C 0.77 0.60 1.21
C 0.22 0.89 -0.22
C 1.37 1.39 -1.10
Br -1.13 2.32 -0.14
C -0.43 -0.32 -0.83
C -1.29 -0.28 -2.05
O 0.46 -1.35 -0.72
N 0.74 -1.64 2.36
S 2.37 -1.63 2.53
H -1.87 0.21 1.84
H -1.75 -1.61 2.01
H 0.61 1.50 1.81
H 1.84 0.42 1.16
H 2.11 0.60 -1.19
H 1.02 1.68 -2.08
H 1.84 2.25 -0.63
H -1.33 -0.66 0.42
H -1.68 -1.28 -2.27
H -0.71 0.05 -2.92
H -2.12 0.40 -1.93
H 0.10 -2.15 -1.12

Product (Å), 19.7 kcal/mol from the start
C -1.51 -0.55 2.09
C -0.02 -0.58 1.90
C 0.70 0.45 1.06
C 0.15 0.79 -0.32
C 1.19 1.61 -1.08
Br -1.43 1.98 -0.13
C -0.29 -0.42 -1.09
C -0.79 -0.33 -2.48
O 0.48 -1.51 -0.77
N 0.65 -1.47 2.52
S 2.16 -1.95 2.66
H -1.82 0.42 2.47
H -1.80 -1.33 2.78
H 0.78 1.38 1.63
H 1.72 0.07 0.92
H 2.06 0.98 -1.27
H 0.79 1.96 -2.03
H 1.49 2.47 -0.50
H -2.01 -0.69 1.13
H -1.34 -1.24 -2.75
H 0.03 -0.21 -3.20
H -1.47 0.51 -2.59
H 0.23 -2.25 -1.33

Changing bonds at start, saddle and product (Å; atoms numbered as listed): C7–H19 1.09, 1.57, 2.83; C1–H19 3.16, 1.22, 1.09